Easiest reactions found, calculated (gas phase, no zero-point energy; reactants and products apart; from a machine-learned potential)

Reactant: CCOC#CC(F)=C=C(C)Cl
Product: C=C.CC(Cl)=C=C(F)C=C=O
Barrier: 33 ± 1 kcal/mol
Reaction energy: -13 ± 1 kcal/mol

Reactant: CCOC#CC(F)=C=C(C)Cl
Product: CC#CC(F)=C=C(Cl)OCC
Barrier: 39 ± 1 kcal/mol
Reaction energy: -6 ± 1 kcal/mol

Reactant: CCOC#CC(F)=C=C(C)Cl
Product: CCC(=C=O)C(F)=C=C(C)Cl
Barrier: 50 ± 2 kcal/mol
Reaction energy: -41 ± 1 kcal/mol

Reactant: CCOC#CC(F)=C=C(C)Cl
Product: C=C.CC(Cl)=C=C(F)C#CO
Barrier: 60 ± 1 kcal/mol
Reaction energy: 20 ± 1 kcal/mol

Reactant: CCOC#CC(F)=C=C(C)Cl
Product: CC/C(C(F)=C=C=O)=C(/C)Cl
Barrier: 62 ± 2 kcal/mol
Reaction energy: -48 ± 1 kcal/mol


Reactant: CC1=C(N)C(O)BC1
Product: CC1=C(N)C=[O+][BH2-]C1
Barrier: 48 ± 1 kcal/mol
Reaction energy: -4 ± 1 kcal/mol


Reactant: C[C@]12C(=O)N1C[C@H]2O
Product: C=C1C(O)=NCC1O
Barrier: 25 ± 1 kcal/mol
Reaction energy: -42 ± 1 kcal/mol

Reactant: C[C@]12C(=O)N1C[C@H]2O
Product: CC1=NCC1O.[C-]#[O+]
Barrier: 31 ± 1 kcal/mol
Reaction energy: -17 ± 1 kcal/mol

Reactant: C[C@]12C(=O)N1C[C@H]2O
Product: CC1C(=O)N1CC=O
Barrier: 78 ± 1 kcal/mol
Reaction energy: -12 ± 1 kcal/mol

Reactant: C[C@]12C(=O)N1C[C@H]2O
Product: C[C@]1([C]O)N=C[C@H]1O
Barrier: 85 ± 2 kcal/mol
Reaction energy: 36 ± 1 kcal/mol


Reactant: C#N.COP(=O)(O)O
Product: COP(=O)(O)OC=N
Barrier: 17 ± 1 kcal/mol
Reaction energy: -7 ± 1 kcal/mol

Reactant: C#N.COP(=O)(O)O
Product: N=CCOP(=O)(O)O
Barrier: 66 ± 1 kcal/mol
Reaction energy: -14 ± 1 kcal/mol


Reactant: CS[C@H](O)[C@@H]1N[C@@]1(C)F
Product: CS.C[C@@]1(F)N[C@H]1C=O
Barrier: 49 ± 1 kcal/mol
Reaction energy: 14 ± 1 kcal/mol

Reactant: CS[C@H](O)[C@@H]1N[C@@]1(C)F
Product: CS[C@H](O)[C@@H]1N=C1C.F
Barrier: 57 ± 1 kcal/mol
Reaction energy: 19 ± 1 kcal/mol

Reactant: CS[C@H](O)[C@@H]1N[C@@]1(C)F
Product: CS[C@H](O)[C@@H](F)C(C)=N
Barrier: 69 ± 1 kcal/mol
Reaction energy: -11 ± 1 kcal/mol

Reactant: CS[C@H](O)[C@@H]1N[C@@]1(C)F
Product: CSC(O)C1=C(C)N1.F
Barrier: 71 ± 1 kcal/mol
Reaction energy: 54 ± 1 kcal/mol

Reactant: CS[C@H](O)[C@@H]1N[C@@]1(C)F
Product: C=C(F)[C@@H](N)[C@@H](O)SC
Barrier: 72 ± 1 kcal/mol
Reaction energy: -6 ± 1 kcal/mol

Reactant: CS[C@H](O)[C@@H]1N[C@@]1(C)F
Product: CS/C=C1\NC1(C)F.O
Barrier: 76 ± 1 kcal/mol
Reaction energy: 24 ± 1 kcal/mol

Reactant: CS[C@H](O)[C@@H]1N[C@@]1(C)F
Product: CC1(F)CN1.CSC=O
Barrier: 91 ± 1 kcal/mol
Reaction energy: 10 ± 1 kcal/mol


Reactant: COP(=O)(O)O.FB(F)F
Product: CF.O=P(O)(O)OB(F)F
Barrier: 51 ± 1 kcal/mol
Reaction energy: 9 ± 1 kcal/mol